Loss of hydrogen fluoride: 15 computed examples (gas phase, no zero-point energy; products apart; closed-shell steps only; ±0.6 kcal/mol)

barrier, reaction energy in kcal/mol
- CSN=C=C(C)CCF → C=CC(C)=C=NSC.F: 62.4, +8.2
- [N-]=[N+]=NCCF → C=CN=[N+]=[N-].F: 67.7, +9.2
- C=C[C@H]1CN2C[C@H]1NCN2F → C=C[C@H]1C=NC[C@H]1NC=N.F: 79.3, -58.2
- CC1(F)CSC(=O)C1=O → CC1=CSC(=O)C1=O.F: 62.0, +6.0
- C[C@H](OCNN)[C@H](N)F → CC(C=N)OCNN.F: 49.3, +15.8
- CCC(OC(=N)F)=C(C)C → CCC(OC#N)=C(C)C.F: 62.0, +18.9
- C/C(O)=C\C(F)=S → C=C(O)C=C=S.F: 52.9, +25.1
- C/C=C1\[C@H](F)[C@H]2S[C@@]12N → C=CC1=C[C@H]2S[C@@]12N.F: 70.7, +22.9
- C[C@H](OCNN)[C@H](N)F → C/C(=C\N)OCNN.F: 48.8, +18.6
- [N-]=[N+]=NCC(F)(F)F → F.[N-]=[N+]=NC=C(F)F: 77.8, +31.6
- C=C[Si@](C)(C(C)=O)[C@](C)(N)F → C=C[Si](C)(C(C)=N)C(C)=O.F: 37.8, +15.7
- C=C1NCCC1(O)F → C=C1NCC=C1O.F: 56.0, +15.5
- C/C(O)=C\C(F)=S → CC(=O)C=C=S.F: 64.5, +11.2
- F[C@H]1CC2=C[C@@H]2CN1 → C1=NCC2C=C2C1.F: 39.9, +14.9
- CN1CCCC=C1C(O)F → CN1CCCC=C1C=O.F: 40.8, +6.9